Calculated reactions, lowest barriers found (electronic energies, gas phase; relative to separate molecules; products apart, ions in contact; closed-shell steps only)

reactant: CC(C)/N=C(/CN)CO
product: CC(C)NC1(CN)CO1
reaction energy: +43 ± 3 kJ/mol
barrier: 302 ± 3 kJ/mol

reactant: CC(C)/N=C(/CN)CO
product: C=C(CN)N=C(C)C.O
reaction energy: +20 ± 3 kJ/mol
barrier: 321 ± 3 kJ/mol

reactant: CC(C)/N=C(/CN)CO
product: C.C/C=N\C(=C/O)CN
reaction energy: +61 ± 3 kJ/mol
barrier: 371 ± 3 kJ/mol

---

reactant: C=CC(C)(CO)/N=C(\C)C=N
product: C/C(C=N)=N\[C@]1(C)CO[C@@H]1C
reaction energy: +3 ± 3 kJ/mol
barrier: 273 ± 3 kJ/mol

reactant: C=CC(C)(CO)/N=C(\C)C=N
product: C=C/C(C)=N/C(=C)C=N.CO
reaction energy: +85 ± 3 kJ/mol
barrier: 283 ± 9 kJ/mol

reactant: C=CC(C)(CO)/N=C(\C)C=N
product: C#C.C/C(CO)=N/C(C)C=N
reaction energy: +172 ± 3 kJ/mol
barrier: 310 ± 3 kJ/mol

reactant: C=CC(C)(CO)/N=C(\C)C=N
product: C/C(C=N)=N\C1(C)CCOC1
reaction energy: -47 ± 3 kJ/mol
barrier: 310 ± 3 kJ/mol

reactant: C=CC(C)(CO)/N=C(\C)C=N
product: C=CC(C)/N=C(\C)C=N.C=O
reaction energy: +71 ± 3 kJ/mol
barrier: 376 ± 3 kJ/mol

reactant: C=CC(C)(CO)/N=C(\C)C=N
product: C#N.C=CC(C)(CO)/N=C\C
reaction energy: +49 ± 3 kJ/mol
barrier: 424 ± 9 kJ/mol

---

reactant: O=C/C=C\OC(F)(F)F.Oc1ccccc1
product: O=C[C@H](COC(F)(F)F)[C@@H]1C=CC=CC1=O
reaction energy: -11 ± 5 kJ/mol
barrier: 180 ± 5 kJ/mol

---

reactant: CC(C)(C)OC1=CC1
product: C=C[C]OC(C)(C)C
reaction energy: +34 ± 1 kJ/mol
barrier: 177 ± 2 kJ/mol

reactant: CC(C)(C)OC1=CC1
product: C=C(C)C.O=C1CC1
reaction energy: -12 ± 1 kJ/mol
barrier: 183 ± 2 kJ/mol

---

reactant: CON1[C@H](C)[C@@H](CCl)[C@]1(C)O
product: CON(C(C)=O)C(C)CCCl
reaction energy: -77 ± 3 kJ/mol
barrier: 270 ± 3 kJ/mol

---

reactant: C=CC(=C)OC.NCB(O)O
product: C/C=C(\CC(N)B(O)O)OC
reaction energy: -95 ± 3 kJ/mol
barrier: 200 ± 9 kJ/mol

reactant: C=CC(=C)OC.NCB(O)O
product: CO/C(C)=C/COB(O)CN
reaction energy: -22 ± 3 kJ/mol
barrier: 218 ± 3 kJ/mol

reactant: C=CC(=C)OC.NCB(O)O
product: C=C(OC)C(CN)CB(O)O
reaction energy: -83 ± 3 kJ/mol
barrier: 300 ± 9 kJ/mol

---

reactant: CC(=O)O.O=C/C=C\[SiH3]
product: CC(=O)OC([SiH3])CC=O
reaction energy: -39 ± 3 kJ/mol
barrier: 144 ± 3 kJ/mol

reactant: CC(=O)O.O=C/C=C\[SiH3]
product: CC(=O)OC(C=O)C[SiH3]
reaction energy: -54 ± 3 kJ/mol
barrier: 155 ± 3 kJ/mol

reactant: CC(=O)O.O=C/C=C\[SiH3]
product: CC(O)O[SiH2]/C=C\C=O
reaction energy: -117 ± 3 kJ/mol
barrier: 160 ± 3 kJ/mol

reactant: CC(=O)O.O=C/C=C\[SiH3]
product: CC=O.O=C/C=C\[SiH2]O
reaction energy: -70 ± 3 kJ/mol
barrier: 197 ± 3 kJ/mol

---

reactant: NC[SiH3].c1ccncc1
product: NC[SiH2]C1C=CCN=C1
reaction energy: +2 ± 3 kJ/mol
barrier: 174 ± 3 kJ/mol

reactant: NC[SiH3].c1ccncc1
product: NC[SiH2]C1C=CCC=N1
reaction energy: +7 ± 3 kJ/mol
barrier: 181 ± 3 kJ/mol

reactant: NC[SiH3].c1ccncc1
product: NC[SiH2]N1C=CCC=C1
reaction energy: -56 ± 3 kJ/mol
barrier: 210 ± 3 kJ/mol

reactant: NC[SiH3].c1ccncc1
product: N[C@H]([SiH3])[C@H]1C=CCC=N1
reaction energy: +31 ± 3 kJ/mol
barrier: 253 ± 9 kJ/mol

reactant: NC[SiH3].c1ccncc1
product: [SiH3]CNC1CC=CC=N1
reaction energy: +47 ± 3 kJ/mol
barrier: 256 ± 3 kJ/mol

---

reactant: C[C@H]1CS[Si@H](C)C1
product: C=C(C)C[SiH](C)S
reaction energy: +56 ± 2 kJ/mol
barrier: 309 ± 2 kJ/mol

reactant: C[C@H]1CS[Si@H](C)C1
product: C=CC[SiH](C)SC
reaction energy: +84 ± 2 kJ/mol
barrier: 453 ± 2 kJ/mol

---

reactant: CS/C=C\C=O.c1cc[nH]c1
product: CS/C=C\[C@H]1O[C@H]2C=C[C@@H]1N2
reaction energy: +64 ± 3 kJ/mol
barrier: 127 ± 3 kJ/mol

reactant: CS/C=C\C=O.c1cc[nH]c1
product: CS/C=C\[C@H](O)[C@H]1C=CN=C1
reaction energy: +30 ± 3 kJ/mol
barrier: 151 ± 3 kJ/mol

reactant: CS/C=C\C=O.c1cc[nH]c1
product: CS[C@H](CC=O)[C@H]1C=CC=N1
reaction energy: -23 ± 3 kJ/mol
barrier: 195 ± 3 kJ/mol

reactant: CS/C=C\C=O.c1cc[nH]c1
product: CS/C=C\C(O)n1cccc1
reaction energy: -37 ± 3 kJ/mol
barrier: 198 ± 3 kJ/mol

reactant: CS/C=C\C=O.c1cc[nH]c1
product: CSC[C@H](C=O)[C@@H]1C=CN=C1
reaction energy: -4 ± 3 kJ/mol
barrier: 218 ± 3 kJ/mol

reactant: CS/C=C\C=O.c1cc[nH]c1
product: CS/C=C\C(=O)C1C=CCN1
reaction energy: -7 ± 3 kJ/mol
barrier: 224 ± 3 kJ/mol

reactant: CS/C=C\C=O.c1cc[nH]c1
product: CS/C(=C\C=O)C1C=CCN1
reaction energy: +24 ± 3 kJ/mol
barrier: 233 ± 3 kJ/mol

---

reactant: CN(/C=C(/F)S)C(N)(O)S
product: CN(/C=C(/F)S)C(N)=O.S
reaction energy: -56 ± 3 kJ/mol
barrier: 90 ± 3 kJ/mol

reactant: CN(/C=C(/F)S)C(N)(O)S
product: C/N=C/C(F)S.NC(O)=S
reaction energy: -43 ± 3 kJ/mol
barrier: 124 ± 3 kJ/mol

reactant: CN(/C=C(/F)S)C(N)(O)S
product: CN(/C=C(/F)S)C(=O)S.N
reaction energy: -29 ± 3 kJ/mol
barrier: 145 ± 3 kJ/mol

reactant: CN(/C=C(/F)S)C(N)(O)S
product: C/N=C/C(F)S.N=C(O)S
reaction energy: +17 ± 3 kJ/mol
barrier: 182 ± 3 kJ/mol

---

reactant: C#N.C=CCN
product: N=CC/C=C/N
reaction energy: -63 ± 2 kJ/mol
barrier: 144 ± 2 kJ/mol

reactant: C#N.C=CCN
product: C=NC/C=C/N
reaction energy: -27 ± 2 kJ/mol
barrier: 169 ± 2 kJ/mol

reactant: C#N.C=CCN
product: C=NC/C=C\N
reaction energy: -35 ± 2 kJ/mol
barrier: 178 ± 2 kJ/mol

reactant: C#N.C=CCN
product: C=CCNC=N
reaction energy: -70 ± 2 kJ/mol
barrier: 210 ± 2 kJ/mol

reactant: C#N.C=CCN
product: C=CC/N=C\N
reaction energy: -63 ± 2 kJ/mol
barrier: 252 ± 2 kJ/mol

reactant: C#N.C=CCN
product: CC1C[NH2+]1.[C-]#N
reaction energy: +192 ± 2 kJ/mol
barrier: 256 ± 2 kJ/mol